Dissociation: 10 computed examples (gas phase, no zero-point energy; products in contact; from a machine-learned potential)

(reaction energy; kcal/mol)
CC[C@@]1(C)C[C@@]1(C)NCBr → C=[NH+][C@]1(C)C[C@]1(C)CC.[Br-]: +5.6 ± 0.7
O=C=C(OC(Br)=C=S)C1CN1 → O=C(Br)C#[S+].[O-]C#CC1CN1: +28.1 ± 2.2
NSC[CH-]C(F)F → NSC/C=C\F.[F-]: -11.3 ± 0.5
CCON=C=NNC → C/[NH+]=N/C#N.CC[O-]: +14.5 ± 2.1
CN[C@@]1(Br)CC[C@H]1SC → C/[NH+]=C1/CCC1SC.[Br-]: +8.7 ± 0.7
CCC(C)(Cl)NC → CC/C(C)=[NH+]\C.[Cl-]: +5.0 ± 0.5
NSC[CH-]C(F)F → C=CC(F)F.N[S-]: -7.7 ± 0.5
Cc1ccc(C2=CC([O-])(F)C=CC2=O)cc1 → Cc1ccc(C2=CC(=O)C=CC2=O)cc1.[F-]: +7.4 ± 1.1
CCOONC → CC[O-].C[NH+]=O: +16.0 ± 2.0
CN(N)C(O)(Cl)NCCl → CN(N)/C(O)=[NH+]/CCl.[Cl-]: -8.4 ± 0.7